[3,3] sigmatropic shift, calculated barrier (gas phase, no zero-point energy; closed-shell steps only; machine-learned potential, ±0.7 kcal/mol)

(barrier; kcal/mol)
C=C=NSC(=S)C(NC)OC → CNC(OC)C(=S)SCC#N: 14.9
C=CCC/C(O)=C(/C)F → C=CCC(C)(F)C(=C)O: 31.8
C=NOC(CN)C1=COCO1 → NC/C=C1\OCOC1CN=O: 38.4
O=C=C=C(Cl)NC1C=C1 → N=C(Cl)C(=C=O)C1C=C1: 40.9
C=NOC(CN)C1=COCO1 → NC/C=C1/OCOC1CN=O: 41.4
C=CNC(=C=O)CC → CCC#COCC=N: 55.5